Computed reactions, easiest found (electronic energies, gas phase; products apart; machine-learned potential, ±0.6 kcal/mol)

{
  "reactant": "C/C=C(\\NOC)SC",
  "reactions_kcal_mol": [
    {
      "product": "C=O.CCC(=N)SC",
      "barrier": 23.8,
      "reaction_energy": -33.2,
      "type": "loss of formaldehyde"
    },
    {
      "product": "CC/C(=N/OC)SC",
      "barrier": 50.4,
      "reaction_energy": -15.2,
      "type": "[1,3] hydrogen shift"
    }
  ]
}